Easiest reactions found, calculated (electronic energies, gas phase; relative to separate molecules; machine-learned potential, ±4 kJ/mol)

C=C/C=C/c1ccc(Cl)cc1.C=CO
1. O[C@H]1CCC=C[C@@H]1c1ccc(Cl)cc1; barrier 94 kJ/mol, ΔE = -164 kJ/mol
2. C=C/C=C/C1=CC=C(Cl)CC1CC=O; barrier 203 kJ/mol, ΔE = -1 kJ/mol